Computed activation energies (gas phase, electronic energies; relative to separate molecules; closed-shell steps only; from a machine-learned potential)

reactant: CCC1(F)NO1.OC1([SiH3])CN1
product: CC[C@](F)(N[C@@]1(O)CN1)O[SiH3]
barrier: 179 ± 9 kJ/mol

reactant: CCC1(F)NO1.OC1([SiH3])CN1
product: CC[C@](N)(F)O[SiH2][C@]1(O)CN1
barrier: 191 ± 10 kJ/mol

reactant: C=C(N)NC1=CCNC1
product: C=C([NH3+])[N-]C1=CCNC1
barrier: 197 ± 3 kJ/mol

reactant: C=C(N)NC1=CCNC1
product: C=C([NH-])[NH2+]C1=CCNC1
barrier: 232 ± 3 kJ/mol

reactant: C=C(N)NC1=CCNC1
product: CC(=N)NC1=CCNC1
barrier: 233 ± 3 kJ/mol

reactant: C=C(N)NC1=CCNC1
product: C=C(N)/N=C1/CCNC1
barrier: 288 ± 3 kJ/mol

reactant: C=C(N)NC1=CCNC1
product: C=C(N)NC12CCN1C2
barrier: 323 ± 3 kJ/mol

reactant: C=C(N)NC1=CCNC1
product: C=C(N)NC1C=NCC1
barrier: 323 ± 3 kJ/mol

reactant: C1=NCCN1.FC1N=C1CBr
product: F[C@H]1N[C@@]1(CBr)N1C=NCC1
barrier: 136 ± 3 kJ/mol

reactant: C1=NCCN1.FC1N=C1CBr
product: C1=NC=NC1.N=C(CF)CBr
barrier: 207 ± 9 kJ/mol

reactant: CCN/N=C(/Cl)C#CCl
product: CC/N=N/C(Cl)=C=CCl
barrier: 151 ± 3 kJ/mol

reactant: CCN/N=C(/Cl)C#CCl
product: CCC(Cl)=C=C(Cl)N=N
barrier: 291 ± 3 kJ/mol

reactant: N=C1C=C1N=O.O=C1CC1CF
product: N=C1/C(=N/O)[C@H]1OC1=C[C@@H]1CF
barrier: 89 ± 4 kJ/mol

reactant: FCN1CCN1.PC1C=N1
product: FCN1CCN1/C=N/CP
barrier: 253 ± 3 kJ/mol

reactant: CC/C([SiH3])=C\C1=NCC1
product: C=NC(=C)/C=C(/[SiH3])CC
barrier: 150 ± 3 kJ/mol

reactant: CC/C([SiH3])=C\C1=NCC1
product: C=C.CC/C([SiH3])=C\C#N
barrier: 261 ± 9 kJ/mol

reactant: CC/C([SiH3])=C\C1=NCC1
product: CC([SiH3])/C=C\C1=NCC1
barrier: 270 ± 3 kJ/mol

reactant: CC/C([SiH3])=C\C1=NCC1
product: C/C=C(\[SiH3])C=C=NCC
barrier: 293 ± 3 kJ/mol

reactant: CC/C([SiH3])=C\C1=NCC1
product: C=C([SiH3])/C=C1/CCN1C
barrier: 298 ± 3 kJ/mol

reactant: CC(=O)C(C)(C)CC=N
product: C=C1OC(N)CC1(C)C
barrier: 169 ± 3 kJ/mol

reactant: CC(=O)C(C)(C)CC=N
product: CC(=O)C(C)(C)/C=C/N
barrier: 283 ± 3 kJ/mol

reactant: CC(=O)C(C)(C)CC=N
product: C=C=O.CC(C)CC=N
barrier: 383 ± 3 kJ/mol

reactant: CC(=O)C(C)(C)CC=N
product: C#N.CC(=O)C(C)(C)C
barrier: 425 ± 3 kJ/mol